[1,5] shift of a group, calculated reaction energy (gas phase, electronic energies; closed-shell steps only; from a machine-learned potential)

reaction energy in kJ/mol
CC/N=C(/N)C#CF>>C=NC(N)=C=C(C)F  -46 ± 2
CN(C)CCC1CO1>>C[N+]1(C)CCC([O-])C1  58 ± 2
ClC#CC1=C[C@H]2N[C@@H]12>>ClC1=C=C2C=CC2N1  -10 ± 2
BCONCBr>>C=[NH+]OC[BH2-]Br  -40 ± 2
CN/N=C(C)/C(=C/OC)N=O>>CN/N=C(C)/C(C=O)=N/OC  -79 ± 3
CCC1=C(C=S)S1>>C=C1S/C1=C/SC  -17 ± 2
C#COC#CC(=O)CC>>C#COC(=C=C=O)CC  -94 ± 2
C=C=C=C(CC)C1CC1>>CCC1=CCCCC#C1  -47 ± 2
O=[N+]([O-])OCCBr>>O=NOCC[Br+][O-]  224 ± 2
CC(=O)NCCO[N+](=O)[O-]>>CC(=O)[NH+]([O-])CCON=O  166 ± 3